Calculated start, saddle point and product (electronic energies, gas phase; ±1.8 kJ/mol)

C=C(C)SC(C)CO → C/C=C/O.CC(C)=S

20
reactant, positions in Å
C 1.903 0.634 -0.875
C 1.039 -0.367 -1.068
C 1.439 -1.812 -1.058
S -0.670 -0.023 -1.436
C -1.380 0.249 0.229
C -1.123 -0.896 1.190
C -0.916 1.575 0.812
O -1.168 2.670 -0.040
H 2.944 0.425 -0.666
H 1.595 1.668 -0.930
H 1.185 -2.277 -2.010
H 2.510 -1.916 -0.889
H 0.903 -2.360 -0.284
H -2.446 0.324 0.003
H -0.061 -0.973 1.422
H -1.657 -0.724 2.125
H -1.458 -1.843 0.771
H 0.147 1.502 1.064
H -1.465 1.765 1.736
H -0.912 2.388 -0.926

20
transition state, 193 kJ/mol above the reactant
C 1.518 0.789 -0.606
C 0.953 -0.360 -1.198
C 1.528 -1.727 -0.948
S -0.633 -0.172 -1.719
C -1.465 0.318 0.319
C -1.382 -0.921 1.169
C -0.722 1.440 0.728
O -0.906 2.641 0.084
H 2.492 0.697 -0.133
H 1.352 1.739 -1.107
H 1.324 -2.385 -1.789
H 2.606 -1.671 -0.799
H 1.084 -2.184 -0.062
H -2.410 0.511 -0.173
H -0.366 -1.069 1.534
H -2.040 -0.832 2.035
H -1.672 -1.804 0.606
H 0.621 1.013 0.316
H -0.431 1.558 1.765
H -1.044 2.428 -0.850

20
product, +42 kJ/mol relative to the reactant
C 1.765 0.816 -1.086
C 0.804 -0.087 -1.793
C 1.043 -1.550 -1.593
S -0.441 0.471 -2.680
C -1.327 0.101 1.025
C -1.424 -0.863 2.167
C -0.954 1.372 1.189
O -0.832 2.322 0.225
H 2.789 0.538 -1.345
H 1.591 1.859 -1.324
H 0.342 -2.153 -2.160
H 2.067 -1.806 -1.875
H 0.942 -1.777 -0.529
H -1.588 -0.251 0.034
H -1.139 -0.385 3.103
H -2.438 -1.245 2.280
H -0.771 -1.726 2.021
H 1.654 0.673 -0.009
H -0.707 1.771 2.164
H -0.968 1.925 -0.644

Bond lengths, start to saddle to product (Å; atoms in order): S4–C5 1.83, 2.25, 3.83; C7–H18 1.10, 1.47, 2.95; C1–H18 2.76, 1.31, 1.09


CCC#[NH+] → C#[NH+].C=C (loss of ethylene)

10
reactant, positions in Å
C 0.598 -0.022 0.366
C -0.118 1.084 -0.231
N -0.703 1.939 -0.709
C -0.121 -1.373 0.124
H 0.694 0.220 1.425
H 1.601 0.004 -0.065
H -1.204 2.706 -1.125
H -0.369 -1.827 1.077
H 0.534 -2.040 -0.424
H -1.039 -1.254 -0.445

10
transition state, 247 kJ/mol above the reactant
C 0.867 -0.465 0.591
C -0.649 1.463 -0.605
N -1.156 2.406 -1.049
C 0.291 -1.723 0.424
H 0.598 0.168 1.427
H 1.549 -0.059 -0.143
H -1.594 3.220 -1.432
H -0.261 -2.157 1.247
H 0.695 -2.384 -0.331
H -0.467 -1.034 -0.135

10
product, +163 kJ/mol relative to the reactant
C 1.349 -0.292 0.859
C -1.189 0.855 -0.846
N -1.966 1.470 -1.403
C 0.662 -1.411 0.603
H 1.181 0.278 1.763
H 2.132 0.051 0.197
H -2.654 2.019 -1.899
H -0.084 -1.782 1.293
H 0.867 -2.009 -0.275
H -0.426 0.255 -0.298

Changing bonds at start, saddle and product (Å; atoms numbered as listed): C1–C2 1.45, 2.73, 3.27; C4–H10 1.09, 1.17, 2.18; C2–H10 2.52, 2.55, 1.12


[NH+]#CC[N+](=O)[O-] → N#CC[N+](=O)O ([1,5] hydrogen shift)

9
reactant, positions in Å
C -0.331 0.622 -0.267
C 0.981 0.016 -0.055
N 2.012 -0.436 0.106
N -1.373 -0.447 -0.017
O -2.512 -0.087 -0.157
O -0.943 -1.544 0.295
H -0.422 0.976 -1.293
H -0.485 1.442 0.433
H 2.912 -0.870 0.257

9
transition state, 136 kJ/mol above the reactant
C 0.105 0.889 -0.294
C 1.344 0.230 0.039
N 1.800 -0.768 0.416
N -0.949 -0.269 0.000
O -0.591 -1.384 0.407
O -2.070 0.076 -0.216
H -0.009 1.141 -1.345
H -0.162 1.714 0.362
H 0.909 -1.459 0.568

9
product, +35 kJ/mol relative to the reactant
C 0.161 0.797 -0.258
C 1.420 0.158 0.071
N 2.313 -0.511 0.378
N -0.973 -0.196 -0.026
O -0.719 -1.410 0.403
O -2.081 0.114 -0.228
H 0.077 1.077 -1.307
H -0.076 1.647 0.383
H 0.256 -1.506 0.522

Bond lengths, start to saddle to product (Å; atoms in order): N3–H9 1.01, 1.14, 2.29; O5–H9 5.50, 1.51, 0.99